Isomers, calculated energies in kcal/mol (gas phase, electronic energies; best shapes found; ±0.6 kcal/mol)

isomer,energy
C/N=C(/OC#N)C(F)=S,0.0
C/N=C(\OC#N)C(F)=S,2.2
CN(F)C#CSN=C=O,53.2
CN(F)C(=C=S)OC#N,62.7